Calculated reactions and barriers (electronic energies, gas phase; reactants and products apart; closed-shell steps only)

C#C[C:1]#CN=C.C[NH:2]CSCS → C#C/[C:1](=[C-]/N=C)[NH+:2](C)CSCS (addition): formed C1-N2; activation energy 19.0 ± 0.8 kcal/mol; ΔE = 12.2 ± 0.8 kcal/mol

C#C[C:1]#CN=[CH2:2].CNCSC[SH:3] → C#C[CH:1]=C=N[CH2:2][S:3]CSCNC (addition): broken S3-H4; formed C1-H4, C2-S3; activation energy 20.2 ± 0.8 kcal/mol; ΔE = -33.6 ± 0.8 kcal/mol

ClC1(Cl)C/C(=C(\Br)[CH3:1])C1=[O:2] → ClC1(Cl)CC(C(Br)=[CH2:1])=C1[OH:2] ([1,5] hydrogen shift): broken C1-H3; formed O2-H3; activation energy 38.9 ± 0.7 kcal/mol; ΔE = 9.2 ± 0.7 kcal/mol

C/C(Br)=C1\C(=O)[C:2](Cl)([Cl:3])[CH2:1]1 → C/C(Br)=C1\C(=O)[C:2](Cl)=[CH:1]1.[ClH:3] (loss of hydrogen chloride): broken C1-H4, C2-Cl3; formed Cl3-H4; activation energy 64.4 ± 0.7 kcal/mol; ΔE = 16.2 ± 0.7 kcal/mol

C/[C:1]([Br:2])=[C:3]1/CC(Cl)(Cl)[C:4]1=O → C[C:1]1=[C:3]([Br:2])CC(Cl)(Cl)[C:4]1=O (rearrangement): broken C1-Br2, C3-C4; formed C1-C4, Br2-C3; activation energy 75.5 ± 0.7 kcal/mol; ΔE = -22.4 ± 0.7 kcal/mol

C=C/N=[C:2](/F)Cl.C=NCC[N:1]=N → C=C[N-][C:2](F)(Cl)[N+:1](=N)CCN=C (addition): formed N1-C2; activation energy 17.2 ± 0.8 kcal/mol; ΔE = 15.9 ± 0.9 kcal/mol

F/C(Cl)=N/[CH:4]=[CH2:3].N=NC[CH2:2]N=[CH2:1] → N=NC/[CH:2]=N/[CH2:1][CH2:3][CH2:4]/N=C(/F)Cl (addition): broken C2-H5; formed C1-C3, H5-C4; activation energy 32.9 ± 0.9 kcal/mol; ΔE = -25.2 ± 0.8 kcal/mol

C=NC[CH2:1]N=[NH:2].F/C(Cl)=N/[CH:4]=[CH2:3] → C=NC/[CH:1]=N/[NH:2][CH2:3][CH2:4]/N=C(/F)Cl (addition): broken C1-H5; formed N2-C3, H5-C4; activation energy 36.4 ± 0.9 kcal/mol; ΔE = -23.2 ± 0.8 kcal/mol

C=NC[CH2:1]N=[NH:2].F/C(Cl)=N/[CH:4]=[CH2:3] → C=NC/[CH:1]=N/[NH:2][CH:4](/N=C(/F)Cl)[CH3:3] (addition): broken C1-H5; formed N2-C4, H5-C3; activation energy 37.1 ± 0.8 kcal/mol; ΔE = -23.7 ± 0.8 kcal/mol

C(=[CH2:1])[O:2][CH:3]1CCC1=[CH2:4] → C([CH2:1][CH2:4]C1=[CH:3]CC1)=[O:2] ([3,3] sigmatropic shift): broken O2-C3; formed C1-C4; activation energy 31.1 ± 0.3 kcal/mol; ΔE = -15.8 ± 0.3 kcal/mol

C=C1C[CH2:4][CH:3]1[O:2]C=[CH2:1] → C([CH3:1])=[O:2].C=C1C[CH:4]=[CH:3]1 (loss of acetaldehyde): broken O2-C3, C4-H5; formed C1-H5; activation energy 46.9 ± 0.3 kcal/mol; ΔE = 8.0 ± 0.3 kcal/mol

C=[CH:1][O:2][CH:3]1CCC1=[CH2:4] → C1C[CH:3]=C1[CH3:4].C=[C:1]=[O:2] (loss of ketene): broken C1-H5, O2-C3; formed C4-H5; activation energy 51.0 ± 0.3 kcal/mol; ΔE = 4.9 ± 0.3 kcal/mol

C1C(O[CH:2]=[CH2:1])C(=[CH2:4])[CH2:3]1 → C1[C@@H]2O[C@H:2]([CH3:1])[CH2:4]C2=[CH:3]1 (rearrangement): broken C3-H5; formed C1-H5, C2-C4; activation energy 52.1 ± 0.4 kcal/mol; ΔE = -3.9 ± 0.3 kcal/mol

Cl[C@H]1NN2[C@@H]1[PH:1]2.N/[CH:3]=C(\F)C#[CH:2] → N[C@@H:3](C(F)=C=[CH2:2])[P:1]1[C@@H]2[C@@H](Cl)NN21 (addition): broken P1-H4; formed P1-C3, H4-C2; activation energy 27.9 ± 0.8 kcal/mol; ΔE = -19.6 ± 0.8 kcal/mol

CC[N:1](CC)[CH2:2][CH:3](C)NS → CC[NH:1]CC.C[C:3](NS)=[CH2:2] (fragmentation): broken N1-C2, C3-H4; formed N1-H4; activation energy 67.4 ± 0.7 kcal/mol; ΔE = 13.6 ± 0.7 kcal/mol

CC[N:2](CC(C)NS)[CH2:1]C → CC[NH+:2](CC(C)NS)[CH-:1]C ([1,2] hydrogen shift): broken C1-H3; formed N2-H3; activation energy 82.0 ± 0.7 kcal/mol; ΔE = 56.9 ± 0.7 kcal/mol

CC[N:2]([CH2:1]C)[CH2:3]C(C)NS → CC/[N:2]=[CH:3]/C(C)NS.C[CH3:1] (loss of ethane): broken C1-N2, C3-H4; formed C1-H4; activation energy 86.6 ± 2.1 kcal/mol; ΔE = 8.7 ± 0.7 kcal/mol